Isomers, calculated energies in kJ/mol (electronic energies, gas phase; best shapes found; ±1.9 kJ/mol)

O=C1NCC1F  0
O=C(F)C1CN1  11
C=[NH+]/C=C(\[O-])F  38
C=N/C=C(\O)F  47
O[C@]1(F)[C@H]2CN21  155
O/C(F)=C1\CN1  177

---

CC(O)C(=N)CF  0
N=C(CF)CCO  15
N/C(=C/CO)CF  34
NC1(CF)CCO1  46